Calculated reactions, lowest barriers found (electronic energies, gas phase; products apart; machine-learned potential)

{
 "reactant": "CC(C)(C)C1=CC(O)C1",
 "reactions_kcal_mol": [
  {
   "product": "C=C(/C=C/O)C(C)(C)C",
   "barrier": 28,
   "reaction_energy": -7,
   "error": 1,
   "type": "ring opening"
  },
  {
   "product": "C=C(CC=O)C(C)(C)C",
   "barrier": 73,
   "reaction_energy": -13,
   "error": 1
  },
  {
   "product": "C/C(=C\\C=O)C(C)(C)C",
   "barrier": 76,
   "reaction_energy": -17,
   "error": 1
  },
  {
   "product": "CC(C)(C)C1=CC=C1.O",
   "barrier": 82,
   "reaction_energy": 49,
   "error": 1,
   "type": "loss of water"
  }
 ]
}

{
 "reactant": "O=CC1=CC(CC(=O)O)C1",
 "reactions_kcal_mol": [
  {
   "product": "C=C(C=O)/C=C/CC(=O)O",
   "barrier": 34,
   "reaction_energy": -9,
   "error": 1,
   "type": "ring opening"
  },
  {
   "product": "C=C(C=O)/C=C\\CC(=O)O",
   "barrier": 39,
   "reaction_energy": -6,
   "error": 1,
   "type": "ring opening"
  },
  {
   "product": "O=C[C@@H]1C[C@H]2CC(=O)O[C@H]21",
   "barrier": 58,
   "reaction_energy": -9,
   "error": 1
  },
  {
   "product": "C=C(O)OC1(C=O)C=CC1",
   "barrier": 64,
   "reaction_energy": 38,
   "error": 1,
   "type": "[3,3] sigmatropic shift"
  },
  {
   "product": "CC1C=C(C=O)C1.O=C=O",
   "barrier": 77,
   "reaction_energy": -5,
   "error": 1,
   "type": "loss of carbon dioxide"
  },
  {
   "product": "O=C(O)CC1=C/C(=C/O)C1",
   "barrier": 79,
   "reaction_energy": 9,
   "error": 1,
   "type": "[1,5] hydrogen shift"
  },
  {
   "product": "O.O=C=CC1C=C(C=O)C1",
   "barrier": 83,
   "reaction_energy": 40,
   "error": 1,
   "type": "loss of water"
  }
 ]
}

{
 "reactant": "CSC1=CC(c2cccs2)C1",
 "reactions_kcal_mol": [
  {
   "product": "C=C(/C=C\\c1cccs1)SC",
   "barrier": 38,
   "reaction_energy": -5,
   "error": 1,
   "type": "ring opening"
  },
  {
   "product": "CSC1=C[C@@H]2[C@H]1[C@]21CC=CS1",
   "barrier": 85,
   "reaction_energy": 39,
   "error": 2
  },
  {
   "product": "CS[C@H]1[C@@H]2[C@@H](c3cccs3)[C@H]12",
   "barrier": 88,
   "reaction_energy": 22,
   "error": 1
  }
 ]
}

{
 "reactant": "CSC1C=CC1",
 "reactions_kcal_mol": [
  {
   "product": "C=C/C=C/SC",
   "barrier": 29,
   "reaction_energy": -14,
   "error": 1,
   "type": "ring opening"
  },
  {
   "product": "C1=CCC1.C=S",
   "barrier": 45,
   "reaction_energy": 28,
   "error": 1
  },
  {
   "product": "C=CC/C=[S+]/[CH2-]",
   "barrier": 78,
   "reaction_energy": 27,
   "error": 1
  }
 ]
}